Isomers by computed energy, kcal/mol (gas phase, no zero-point energy; best shapes found; machine-learned potential)

isomer,energy
C=C1CC(F)NC1=N,0.0
C/C(C#N)=C/C(N)F,5.7 ± 0.6
C=C(C#N)CC(N)F,5.9 ± 0.6
N=C=C1CNC(F)C1,23.7 ± 0.6

isomer,energy
C[SiH2]c1ccccc1,0.0
[SiH3]Cc1ccccc1,8.2 ± 0.6
C=C1C=CC([SiH3])C=C1,35.7 ± 0.6
[SiH3]C=C1C=CCC=C1,35.7 ± 0.6
C=C1C=CC=CC1[SiH3],38.4 ± 0.6
[SiH3][C@H]1[C@@H]2C=CC=C[C@H]12,44.8 ± 0.6
C1=CC2(C=CC1)C[SiH2]2,52.2 ± 0.6
[SiH3]CC1=C[C@H]2[C@H]3[C@@H]1[C@@H]23,82.1 ± 0.6
[SiH3]CC1=C=CC=CC1,84.0 ± 0.6

isomer,energy
CC[C@]1(C)OC[C@H](N)N1C,0.0
CCC(C)(OC)N(C)C=N,7.7 ± 0.7
CCC(C)(NC)OCC=N,14.7 ± 0.7

isomer,energy
N#CC[SiH2]C=O,0.0
N=C=C[SiH2]C=O,20.5 ± 0.4
N#CC/[SiH]=C/O,26.0 ± 0.4
C=C=NC1O[SiH2]1,28.2 ± 0.4

isomer,energy
CC(C)C(N)=O,0.0
CCC(=N)OC,22.3 ± 0.4
C/C=C(\N)OC,35.0 ± 0.4

isomer,energy
CCC1C=N1,0.0
C/C=[N+]1\[CH-]C1,38.8 ± 0.4
CCN1C=C1,39.1 ± 0.4
C/C=[N+]1/[CH-]C1,40.0 ± 0.4

isomer,energy
CC1=CPNCS1,0.0
CN/P=C\C(C)=S,11.1 ± 0.5
C=NPCC(C)=S,17.9 ± 0.5
C/C(S)=C/P1CN1,21.6 ± 0.5
[CH2-]/[NH+]=P\C=C(\C)S,33.0 ± 0.5
C=[NH+]P/C=C(/C)[S-],37.9 ± 0.5

isomer,energy
N=C/C=C/C(=O)C(N)O,0.0
N[C@H]1O[C@@H]2CC=N[C@]12O,1.3 ± 0.6
N=CCC(O)C(=O)C=N,5.0 ± 0.6
N=CC[C@H]1O[C@H](N)C1=O,15.2 ± 0.6
N=CC[C@H]1O[C@@H]2N[C@]12O,42.4 ± 0.6

isomer,energy
C[SiH2]ON=O,0.0
C[SiH2][N+](=O)[O-],16.8 ± 0.3
C/[SiH]=[N+](\[O-])O,46.9 ± 0.4

isomer,energy
NC(=O)[SiH2]CB(O)O,0.0
N=C(O)[SiH2]CB(O)O,18.3 ± 0.6
NC1(O)OB(O)C[SiH2]1,22.6 ± 0.6
N/C(O)=[SiH]/CB(O)O,43.5 ± 0.6